Calculated reactions, lowest barriers found (gas phase, no zero-point energy; relative to separate molecules; products apart, ions in contact; closed-shell steps only; from a machine-learned potential)

reactant: CO[C@]1(S)CN2C[C@@H]21
product: CO.S=C1CN2CC12
barrier: 38.8 ± 0.6 kcal/mol
reaction energy: +13.9 ± 0.6 kcal/mol

reactant: CO[C@]1(S)CN2C[C@@H]21
product: COC(=S)C1CN1C
barrier: 65.7 ± 0.6 kcal/mol
reaction energy: -17.1 ± 0.6 kcal/mol

reactant: CO[C@]1(S)CN2C[C@@H]21
product: COC(=S)CN1CC1
barrier: 68.4 ± 0.6 kcal/mol
reaction energy: -16.3 ± 0.6 kcal/mol

reactant: CBC/C(C)=C(/C)C(C)P
product: BC.C=C(C)/C(C)=C(\C)P
barrier: 51.4 ± 0.8 kcal/mol
reaction energy: +32.7 ± 0.7 kcal/mol

reactant: CBC/C(C)=C(/C)C(C)P
product: CB/C=C(C)\C(C)=C/C.P
barrier: 60.1 ± 0.7 kcal/mol
reaction energy: +18.4 ± 0.7 kcal/mol

reactant: CBC/C(C)=C(/C)C(C)P
product: CB1C[C@]1(C)[C@H](C)[C@@H](C)P
barrier: 74.9 ± 2.1 kcal/mol
reaction energy: +13.4 ± 0.7 kcal/mol

reactant: FC#CC1BC1
product: B/C=C/C#CF
barrier: 33.2 ± 0.4 kcal/mol
reaction energy: -15.9 ± 0.4 kcal/mol

reactant: CP[C@H](C)C(=O)[C@H](C)F
product: C/C=C(\O)C(C)F.C=P
barrier: 48.5 ± 0.6 kcal/mol
reaction energy: +37.6 ± 0.6 kcal/mol

reactant: CP[C@H](C)C(=O)[C@H](C)F
product: C[C@H]1P(C)[C@]1(O)[C@H](C)F
barrier: 54.9 ± 2.1 kcal/mol
reaction energy: +9.5 ± 0.6 kcal/mol

reactant: CP[C@H](C)C(=O)[C@H](C)F
product: C/C=C(\OPC)C(C)F
barrier: 56.8 ± 0.6 kcal/mol
reaction energy: +4.7 ± 0.6 kcal/mol

reactant: CP[C@H](C)C(=O)[C@H](C)F
product: C/C=P\C.CC(F)C=O
barrier: 59.3 ± 0.6 kcal/mol
reaction energy: +30.0 ± 0.6 kcal/mol

reactant: CP[C@H](C)C(=O)[C@H](C)F
product: C/C=P/C.CC(F)C=O
barrier: 62.2 ± 0.6 kcal/mol
reaction energy: +29.4 ± 0.6 kcal/mol

reactant: CP[C@H](C)C(=O)[C@H](C)F
product: C=CC(=O)C(C)PC.F
barrier: 63.6 ± 0.6 kcal/mol
reaction energy: +14.1 ± 0.6 kcal/mol

reactant: CP[C@H](C)C(=O)[C@H](C)F
product: CP/C(C)=C(\O)C(C)F
barrier: 68.6 ± 0.6 kcal/mol
reaction energy: +8.0 ± 0.6 kcal/mol

reactant: CP[C@H](C)C(=O)[C@H](C)F
product: CP/C(C)=C(/O)C(C)F
barrier: 75.1 ± 0.6 kcal/mol
reaction energy: +6.7 ± 0.6 kcal/mol

reactant: C=C1NCC(=O)C1NCC
product: C=C1[NH2+]CC([O-])=C1NCC
barrier: 59.4 ± 0.7 kcal/mol
reaction energy: +27.3 ± 0.7 kcal/mol

reactant: C=C1NCC(=O)C1NCC
product: C=C(/C=N/CC)NCC=O
barrier: 81.1 ± 0.7 kcal/mol
reaction energy: +9.2 ± 0.7 kcal/mol

reactant: CC(N)N=O.NC1=C(Cl)CO1
product: C[C@H](N)N(O)[C@]1(Cl)COC1=N
barrier: 10.9 ± 0.8 kcal/mol
reaction energy: -41.6 ± 0.8 kcal/mol

reactant: CC(N)N=O.NC1=C(Cl)CO1
product: C/C(N)=N/O[C@]1(Cl)CO[C@H]1N
barrier: 30.0 ± 0.8 kcal/mol
reaction energy: -51.3 ± 0.8 kcal/mol

reactant: CC(=S)N1POCC1=S
product: C=C([S-])[N+]1=C(S)COP1
barrier: 35.0 ± 0.7 kcal/mol
reaction energy: +31.8 ± 0.6 kcal/mol

reactant: CC(=S)N1POCC1=S
product: CC1=[N+]2C([S-])COP2S1
barrier: 50.2 ± 0.6 kcal/mol
reaction energy: +26.1 ± 0.6 kcal/mol

reactant: CC(=S)N1POCC1=S
product: CC1=[N+]2[P-]OCC2SS1
barrier: 56.2 ± 2.1 kcal/mol
reaction energy: +24.1 ± 0.7 kcal/mol

reactant: CC(=S)N1POCC1=S
product: CC(=S)[N+]1=C(S)CO[P-]1
barrier: 56.7 ± 2.1 kcal/mol
reaction energy: +41.3 ± 2.1 kcal/mol

reactant: CC(=S)N1POCC1=S
product: CC([S-])[N+]1=POCC1=S
barrier: 57.9 ± 0.6 kcal/mol
reaction energy: +31.3 ± 2.1 kcal/mol

reactant: CC(=S)N1POCC1=S
product: CC(=S)N1POC=C1S
barrier: 65.1 ± 0.6 kcal/mol
reaction energy: +13.2 ± 0.6 kcal/mol

reactant: C=CC(=C)/C(C)=C/CON
product: C=C1CCC/C1=C\CON
barrier: 71.7 ± 2.1 kcal/mol
reaction energy: -15.5 ± 0.7 kcal/mol

reactant: CB1CN(C)C1.NC(O)(O)C=S
product: CB1CN(C)CC(C(N)(O)O)S1
barrier: 6.0 ± 0.8 kcal/mol
reaction energy: -78.6 ± 0.8 kcal/mol

reactant: C[C@H]1C=N[C@H]1O.FC1=C(Cl)CN1
product: C[C@@H]1[C@H](O)N[C@H]1[C@@]1(Cl)CN=C1F
barrier: 14.9 ± 0.8 kcal/mol
reaction energy: -42.1 ± 0.8 kcal/mol

reactant: C[C@H]1C=N[C@H]1O.FC1=C(Cl)CN1
product: C[C@H]1C=N[C@H]1O[C@@]1(Cl)CN[C@@H]1F
barrier: 66.5 ± 0.8 kcal/mol
reaction energy: -27.8 ± 0.8 kcal/mol

reactant: CC(C)[C@]12S[C@H]1[C@H]2N
product: CC(C)/C(C=S)=C\N
barrier: 26.5 ± 0.6 kcal/mol
reaction energy: -31.3 ± 0.6 kcal/mol

reactant: CC(C)[C@]12S[C@H]1[C@H]2N
product: CC(C)C(=S)/C=C/N
barrier: 29.5 ± 0.6 kcal/mol
reaction energy: -32.5 ± 0.6 kcal/mol

reactant: CC(C)[C@]12S[C@H]1[C@H]2N
product: CC(C)C1(C=N)CS1
barrier: 35.9 ± 0.6 kcal/mol
reaction energy: -26.4 ± 0.6 kcal/mol

reactant: N[C@]1(NO)CC[C@@H](Br)O1
product: N/C(CCC=O)=[NH+]/O.[Br-]
barrier: 14.2 ± 0.6 kcal/mol
reaction energy: -2.7 ± 0.7 kcal/mol

reactant: N[C@]1(NO)CC[C@@H](Br)O1
product: N.O/N=C1/CCC(Br)O1
barrier: 61.2 ± 0.7 kcal/mol
reaction energy: +8.8 ± 0.6 kcal/mol

reactant: N[C@]1(NO)CC[C@@H](Br)O1
product: NC1=CCC(Br)O1.NO
barrier: 67.0 ± 0.7 kcal/mol
reaction energy: +25.3 ± 0.6 kcal/mol

reactant: N[C@]1(NO)CC[C@@H](Br)O1
product: N=C1NCCC(Br)O1.O
barrier: 68.9 ± 0.8 kcal/mol
reaction energy: -27.2 ± 0.6 kcal/mol